[R]NC(=O)NOC(F)(F)F ([1,3] hydrogen shift): calculated barriers for 5 substituents R (electronic energies, gas phase; closed-shell steps only; lowest routes found; ±0.8 kcal/mol)

R = aminomethyl: NCNC(=O)NOC(F)(F)F → NC[NH2+]/C([O-])=N/OC(F)(F)F

barrier, reaction energy (kcal/mol)
R = ethyl, 47.5, 24.4
R = aminomethyl, 48.9, 25.7
R = methoxymethyl, 49.6, 26.6
R = H, 49.8, 29.1
R = fluoromethyl, 53.0, 30.7